Isomers, calculated energies in eV (gas phase, no zero-point energy; best shapes found)

isomer,energy
C=C(F)BNO,0.00
CC1(F)BNO1,0.52 ± 0.02
C=C(F)[BH-]1N[OH+]1,0.83 ± 0.02

---

isomer,energy
C[C@@H](F)C[C@H](C)C(=N)[SiH3],0.00
CC(F)CCCC(=N)[SiH3],0.10 ± 0.03
C[C@@H](F)C[C@@H]1C[C@]1(N)[SiH3],0.45 ± 0.03

---

isomer,energy
C[C@@H]1N[C@@]1(CC=O)N=N,0.00
C=C1ONC(C)/C1=N/N,0.51 ± 0.03
C[C@@H]1NO[C@H]2C[C@@]12N=N,1.40 ± 0.03
C=CNOC1C/C1=N/N,2.56 ± 0.03
CC(NO)C1(N=N)C=C1,2.69 ± 0.03
C[C@@H]1[N-]O[C@H]2C[C@@]12N=[NH2+],2.95 ± 0.09

---

isomer,energy
C=C=C1CC[SiH]1C,0.00
C[SiH]1CC#CCC1,0.25 ± 0.02
C=C=C[C@@H]1C[Si@@H]1C,0.69 ± 0.02
C=C=C(CC)[SiH]=C,1.04 ± 0.02
C=[SiH]CCC#CC,1.17 ± 0.02

---

isomer,energy
C[C@@H]1O[C@@H]([C@@](C)(O)Cl)NC1=S,0.00
C/C(=C\S)OC(=N)C(C)(O)Cl,0.94 ± 0.03
C[C@@H](C=S)OC(=N)[C@@](C)(O)Cl,0.97 ± 0.03

---

isomer,energy
CC(=C=N)/C(S)=N\N,0.00
CC(=C=N)C(S)N=N,0.39 ± 0.02
CC1=C([NH-])[NH+]=NC1S,0.58 ± 0.09
C[C@@]1([C@@H](S)N=N)C=N1,1.14 ± 0.02
CC(=C=N)C([S-])[NH+]=N,1.22 ± 0.02

---

isomer,energy
CC1=C(C)OC(CC(=N)Cl)C1,0.00
CC1=C(C)OC(/C=C(\N)Cl)C1,0.26 ± 0.03
C/C(O)=C(\C)C/C=C\C(=N)Cl,0.38 ± 0.03
C/C(O)=C(\C)C/C=C/C(=N)Cl,0.49 ± 0.03
C=C1O[C@@H]2C[C@@]1(C)[C@@H]2[C@H](N)Cl,0.81 ± 0.03
C/C(O)=C(\C)CC=C=C(N)Cl,1.52 ± 0.03

---

isomer,energy
CC(Cl)C(=N)CO,0.00
C/C(Cl)=C(/N)CO,0.09 ± 0.02
C[C@@H](Cl)[C@@]1(N)CO1,0.53 ± 0.02

---

isomer,energy
COCCC(=N)CCl,0.00
COC/C=C(\N)CCl,0.05 ± 0.02
COCC/C(N)=C\Cl,0.13 ± 0.02

---

isomer,energy
C[C@@H]1CC=NN[C@H]1O,0.00
O=CNNC1CCC1,0.58 ± 0.02
O[C@@H]1NN[C@H]2C[C@@H]1C2,0.94 ± 0.02
O/C=N/NC1CCC1,1.08 ± 0.02
NN[C@H]1C[C@@H](C=O)C1,1.18 ± 0.02